Loss of ammonia, calculated (electronic energies, gas phase; products apart; closed-shell steps only; ±0.5 kcal/mol)

barrier, reaction energy in kcal/mol
C[SiH2]C1=C[C@H](N)C[C@]1(C)N → C=C1CC(N)C=C1[SiH2]C.N: 72, 14
CC(N=O)C(N)N → C/C(=C\N)N=O.N: 51, 3
CCC[C@H](N)[C@H]([SiH3])CN → C=C([SiH3])C(N)CCC.N: 66, 14
N[C@H]1NCC[C@H]1F → FC1C=NCC1.N: 57, 11
C=CC(N)(N)C=N → C=CC(=N)C=N.N: 52, 10
COC(=N)CNN → COC(=N)C=N.N: 63, -11